Retro-[2+2] cycloaddition: 10 computed examples (gas phase, electronic energies; products apart; closed-shell steps only; machine-learned potential)

reaction energy, barrier in kcal/mol
CS[C@H]1C[C@](S)(NN)O1 → C=C(S)NN.CSC=O: +4.4 ± 0.6, 30.3 ± 0.6
CC[C@H]1ON[C@@H]1Cl → CCC=O.N=CCl: -33.9 ± 0.5, 38.5 ± 2.1
N#CC1OCC1=C=O → C=C=C=O.N#CC=O: +18.9 ± 0.6, 43.0 ± 0.6
O=C1SC(=C=S)N1O → O=C=NO.S=C=C=S: +31.3 ± 2.1, 51.4 ± 2.1
CC[C@]1(C)[C@H](C)CN1N → C=CC.CC/C(C)=N/N: +7.0 ± 0.7, 52.2 ± 2.1
NC1(OC[SiH3])CCS1 → C=C.NC(=S)OC[SiH3]: +5.5 ± 0.6, 57.1 ± 0.6
C=COC#C[C@]1(O)SS[C@H]1F → C=COC#CC(O)=S.FC=S: +14.8 ± 0.8, 59.4 ± 2.1
[SiH3]CC#C/N=C/C1=CCO1 → C#C/C=N/C#CC[SiH3].C=O: +22.9 ± 0.7, 70.2 ± 0.7
C=NCC1=COC1CC → C#CCN=C.CCC=O: +15.2 ± 0.6, 77.6 ± 0.7
FC1(Br)CCC12CC2 → C=C(F)Br.C=C1CC1: +39.9 ± 0.6, 80.2 ± 2.1